Lowest calculated barriers found (gas phase, electronic energies; products apart; from a machine-learned potential, ±0.6 kcal/mol)

**CN[C@]1(F)CC[Si@]1(C)Br**

| product | barrier (kcal/mol) | reaction energy (kcal/mol) | kind |
|---|---|---|---|
| C/N=C1/CC[Si]1(C)Br.F | 35.1 | 12.2 | loss of hydrogen fluoride |
| C=[Si](Br)CCC(F)NC | 83.4 | 29.2 |  |
| CC[Si](C)(Br)/C(F)=N\C | 95.4 | -5.7 |  |